[3,3] sigmatropic shift, calculated (gas phase, no zero-point energy; closed-shell steps only)

(barrier, reaction energy; kcal/mol)
- C=CCCC(N=C)SCN → C=CCC/C=N/C[NH2+]C[S-]: 30.3 ± 0.7, +19.5 ± 0.7
- C=C(C)CC(C)C(C)=O → C=C(C)CO/C(C)=C\C: 50.6 ± 0.4, +21.3 ± 0.4
- N=C1CC1(F)C(F)=C=O → C=C1NC(=O)C(F)=C1F: 19.1 ± 0.6, -66.9 ± 0.6
- C=C=CN(CC)C(C)C=S → C=C(/C=N\CC)S/C=C/C: 33.4 ± 0.7, -19.2 ± 0.7
- C=C=C(C=C)OC=C → C=CC#CCCC=O: 32.2 ± 0.3, -18.9 ± 0.3
- C=C(C)C(=O)C(=O)C=O → CC(=C=O)COC=C=O: 56.4 ± 0.5, +28.5 ± 0.4
- C=COC(C)(OC)C(=C)C → CO/C(C)=C(/C)CCC=O: 31.4 ± 0.4, -10.5 ± 0.4
- C=COC1CCC1=C → O=CCCC1=CCC1: 31.1 ± 0.3, -15.8 ± 0.3
- C=NC(CC)N(C=O)C=O → CC/C=N/CO/C=N\C=O: 55.4 ± 0.7, +20.6 ± 0.7
- CC1=C=C(C)OC=NC1 → CC#CC1(C)CN1C=O: 26.2 ± 0.7, -3.4 ± 0.6
- C#COC/C(C)=C(/C)C=C → C=CC(C)(C=C=O)C(=C)C: 18.8 ± 0.4, -37.1 ± 0.4
- C=COC/C(O)=C(/F)Cl → C=C(O)C(F)(Cl)CC=O: 33.0 ± 0.6, -23.9 ± 0.6